[1,3] hydrogen shift: 10 computed examples (gas phase, no zero-point energy; closed-shell steps only)

barrier, reaction energy in kJ/mol
- C=C(OC)C(=O)S → C=C(OC)C(O)=S: 134 ± 2, 15 ± 2
- CCNCC([SiH3])C(=S)S → CC[NH2+]C/C([SiH3])=C(\[S-])S: 176 ± 3, 33 ± 3
- CC(F)=C=C(O)CN → C/C(F)=C\C(=O)CN: 177 ± 2, -115 ± 2
- CNSC(C)(N)C(=C=O)CS → CNS[C@@](C)(N)[C@@H](C#[O+])C[S-]: 199 ± 3, 174 ± 9
- CON/C(=C/F)C(C)C → CO/N=C(/CF)C(C)C: 204 ± 3, -64 ± 3
- C=NB(CC)CCSC#N → C#[N+][BH-](CC)CCSC#N: 216 ± 3, 107 ± 3
- CC(=S)C[C@@H]1S[C@H]1F → C/C(S)=C\[C@@H]1S[C@H]1F: 243 ± 2, 10 ± 2
- CC(C)(C)/C(CF)=C(/N)[SiH3] → CC(C)(C)/C(CF)=C(/[NH3+])[SiH2-]: 249 ± 3, 207 ± 3
- COC#CC(C)N → COC=C=C(C)N: 305 ± 2, -61 ± 2
- C=C=C1CC(=C)C1C(C)=O → C=CC1=C(C(C)=O)C(=C)C1: 335 ± 2, -84 ± 2